Easiest reactions found, calculated (gas phase, electronic energies; relative to separate molecules; machine-learned potential, ±3 kJ/mol)

**C=CO.N#C/C=C\C(F)F**
→ N#CCC(CC=O)C(F)F: ΔE = -152 kJ/mol, Ea = 104 kJ/mol  (addition)
→ N#CC(CC=O)CC(F)F: ΔE = -142 kJ/mol, Ea = 119 kJ/mol  (addition)
→ O[C@@H]1C[C@H](C(F)F)C=C=N1: ΔE = 40 kJ/mol, Ea = 124 kJ/mol  ([4+2] cycloaddition)
→ C[C@@H](O)[C@H](C#N)C=C(F)F: ΔE = -87 kJ/mol, Ea = 174 kJ/mol  (addition)
→ O=CC/N=C/C=C\C(F)F: ΔE = -32 kJ/mol, Ea = 189 kJ/mol  (addition)
→ C=COC(C#N)CC(F)F: ΔE = -58 kJ/mol, Ea = 231 kJ/mol  (addition)

**C#CC/C=C\C#N.C=CO**
→ C#CC/C=C\C(=N)CC=O: ΔE = -54 kJ/mol, Ea = 105 kJ/mol  (addition)
→ OC1C=C2CC=CC2=NC1: ΔE = -242 kJ/mol, Ea = 197 kJ/mol

**C=CO.N#C/C=C\CC#N**
→ N#C/C=C\CC(=N)CC=O: ΔE = -68 kJ/mol, Ea = 93 kJ/mol  (addition)
→ N#CCCC(C#N)CC=O: ΔE = -132 kJ/mol, Ea = 128 kJ/mol  (addition)
→ N#CC[C@@H]1C=C=N[C@H](O)C1: ΔE = 51 kJ/mol, Ea = 133 kJ/mol  ([4+2] cycloaddition)
→ N#C/C=C/C(C#N)CCO: ΔE = -88 kJ/mol, Ea = 157 kJ/mol  (addition)
→ C=COC(=N)C/C=C\C#N: ΔE = -42 kJ/mol, Ea = 219 kJ/mol  (addition)
→ C=COC(C#N)CCC#N: ΔE = -48 kJ/mol, Ea = 246 kJ/mol  (addition)

**C=CO.N#C/C=C\S**
→ C[C@@H](O)[C@@H](C#N)C=S: ΔE = -80 kJ/mol, Ea = 81 kJ/mol  (addition)
→ N=C(/C=C\S)CC=O: ΔE = -64 kJ/mol, Ea = 92 kJ/mol  (addition)
→ N#CCC(S)CC=O: ΔE = -114 kJ/mol, Ea = 126 kJ/mol  (addition)
→ N#CC(C=S)CCO: ΔE = -64 kJ/mol, Ea = 137 kJ/mol  (addition)
→ N#CC(CS)CC=O: ΔE = -110 kJ/mol, Ea = 143 kJ/mol  (addition)
→ O[C@@H]1C[C@H](S)C=C=N1: ΔE = 72 kJ/mol, Ea = 151 kJ/mol  ([4+2] cycloaddition)

**C=CO.CN(C)/C=C\C#N**
→ C[N+]1(C)[CH-][C@@H](C#N)C[C@@H]1O: ΔE = 97 kJ/mol, Ea = 165 kJ/mol  ([3+2] cycloaddition)
→ CN(C)[C@@H]1C=C=NC[C@@H]1O: ΔE = 107 kJ/mol, Ea = 225 kJ/mol  ([4+2] cycloaddition)

**C=CO.N#C/C=C\CCO**
→ N=C(/C=C\CCO)CC=O: ΔE = -59 kJ/mol, Ea = 98 kJ/mol  (addition)
→ OCC[C@@H]1C=C=NC[C@@H]1O: ΔE = 82 kJ/mol, Ea = 217 kJ/mol  ([4+2] cycloaddition)